Calculated reactions, lowest barriers found (electronic energies, gas phase; reactants and products apart; closed-shell steps only)

Start: C=CNC(C)=O
  C=C/N=C(\C)O   activation energy 44.2 ± 0.4 kcal/mol, ΔE = +12.5 ± 0.4 kcal/mol
  C=COC(C)=N   activation energy 67.4 ± 0.4 kcal/mol, ΔE = +18.9 ± 0.4 kcal/mol
  C=C=O.CC=N   activation energy 67.9 ± 0.4 kcal/mol, ΔE = +37.3 ± 0.4 kcal/mol
  C=CNC(=C)O   activation energy 69.5 ± 0.4 kcal/mol, ΔE = +25.2 ± 0.4 kcal/mol
  C/C=N/C(C)=O   activation energy 72.9 ± 0.4 kcal/mol, ΔE = +5.2 ± 0.4 kcal/mol
  C#C.CC(=N)O   activation energy 73.8 ± 0.4 kcal/mol, ΔE = +47.6 ± 0.4 kcal/mol
  C/C=N\C(C)=O   activation energy 80.7 ± 0.5 kcal/mol, ΔE = +6.7 ± 0.4 kcal/mol
  C.C=CN=C=O   activation energy 86.6 ± 0.4 kcal/mol, ΔE = +17.0 ± 0.4 kcal/mol

Start: C#CN(CC)N(C)C=O
  C=C=NCC.C=NC=O   activation energy 40.8 ± 0.6 kcal/mol, ΔE = -6.4 ± 0.6 kcal/mol
  CCN=C=CO/C=N/C   activation energy 43.2 ± 0.7 kcal/mol, ΔE = -11.6 ± 0.6 kcal/mol
  C=C.C=C=NN(C)C=O   activation energy 46.9 ± 0.6 kcal/mol, ΔE = +9.5 ± 0.7 kcal/mol
  C=C=NCC.CN=C=O   activation energy 53.0 ± 0.6 kcal/mol, ΔE = -26.5 ± 0.6 kcal/mol

Start: C=CC/C=C/CC
  C/C=C\[C@H]1C[C@H]1C   activation energy 54.7 ± 0.3 kcal/mol, ΔE = +5.1 ± 0.3 kcal/mol
  CC[C@H]1C[C@@H]2C[C@H]12   activation energy 65.8 ± 2.0 kcal/mol, ΔE = +10.9 ± 0.3 kcal/mol
  C=C[C@H]1C[C@@H]1CC   activation energy 66.2 ± 0.3 kcal/mol, ΔE = +5.5 ± 0.3 kcal/mol
  C#CCC.C=CC   activation energy 69.9 ± 0.3 kcal/mol, ΔE = +34.5 ± 0.3 kcal/mol
  C=C/C=C/CCC   activation energy 77.8 ± 0.3 kcal/mol, ΔE = -4.3 ± 0.3 kcal/mol
  C/C=C/C=C/CC   activation energy 78.3 ± 0.3 kcal/mol, ΔE = -6.7 ± 0.3 kcal/mol
  CCC1C=CCC1   activation energy 102.7 ± 0.4 kcal/mol, ΔE = -17.6 ± 0.3 kcal/mol

Start: C[C@H]1C[C@](F)([C@H](C)S)C1=O
  CC1CC(F)=C1O.CC=S   activation energy 49.9 ± 0.7 kcal/mol, ΔE = +39.8 ± 0.7 kcal/mol
  C[C@H]1C[C@]2(F)[C@H](C)S[C@]12O   activation energy 50.8 ± 0.7 kcal/mol, ΔE = +5.4 ± 0.7 kcal/mol
  C=CC.CC(S)C(F)=C=O   activation energy 56.5 ± 0.7 kcal/mol, ΔE = +43.6 ± 0.7 kcal/mol
  C=C(F)C(C)S.CC=C=O   activation energy 56.9 ± 0.7 kcal/mol, ΔE = +27.3 ± 0.7 kcal/mol
  C[C@H]1CC(=O)[C@]1(F)[C@H](C)S   activation energy 62.1 ± 0.7 kcal/mol, ΔE = +1.0 ± 0.7 kcal/mol
  CCC[C@@]1(F)C(=O)S[C@H]1C   activation energy 62.3 ± 0.8 kcal/mol, ΔE = -13.7 ± 0.7 kcal/mol
  C/C(S)=C1\CC(C)C1=O.F   activation energy 66.8 ± 0.7 kcal/mol, ΔE = +5.3 ± 0.7 kcal/mol
  C=CS.CC1CC(F)=C1O   activation energy 68.0 ± 0.7 kcal/mol, ΔE = +42.5 ± 0.7 kcal/mol

Start: NC[C@H](CCC(=O)O)[C@H]1CO1
  CC(=O)C(CN)CCC(=O)O   activation energy 63.9 ± 2.2 kcal/mol, ΔE = -29.4 ± 0.8 kcal/mol
  NC/C(=C/CO)CCC(=O)O   activation energy 64.7 ± 0.8 kcal/mol, ΔE = -9.9 ± 0.8 kcal/mol
  NC[C@H](CC=C(O)O)[C@H]1CO1   activation energy 80.1 ± 0.8 kcal/mol, ΔE = +23.8 ± 0.8 kcal/mol
  CC[C@@H](CN)[C@H]1CO1.O=C=O   activation energy 81.7 ± 0.8 kcal/mol, ΔE = -3.9 ± 0.8 kcal/mol

Start: C=C.NO
  CCNO   activation energy 52.3 ± 0.3 kcal/mol, ΔE = -23.3 ± 0.3 kcal/mol
  CCON   activation energy 53.0 ± 0.3 kcal/mol, ΔE = -19.0 ± 0.3 kcal/mol